Calculated reactions, lowest barriers found (gas phase, electronic energies; relative to the pair in contact; products in contact)

Reactant: O=C(Cl)Cc1ccc(Cl)cc1.[Br-]
Product: O=C(Br)Cc1ccc(Cl)cc1.[Cl-]
Barrier: 90 ± 4 kJ/mol
Reaction energy: 25 ± 4 kJ/mol

Reactant: O=C(Cl)Cc1ccc(Cl)cc1.[Br-]
Product: Clc1ccc(CBr)cc1.[C-]#[O+].[Cl-]
Barrier: 172 ± 4 kJ/mol
Reaction energy: 59 ± 4 kJ/mol

Reactant: O=C(Cl)Cc1ccc(Cl)cc1.[Br-]
Product: C=C=O.Clc1ccc(Br)cc1.[Cl-]
Barrier: 271 ± 4 kJ/mol
Reaction energy: 150 ± 4 kJ/mol

Reactant: O=C(Cl)COC(F)(F)F.O=[N+]=O
Product: N#[O+].[O-]/[O+]=C(\Cl)COC(F)(F)F
Barrier: 192 ± 4 kJ/mol
Reaction energy: 162 ± 4 kJ/mol

Reactant: C#CCC(=O)Cl.C=[NH2+]
Product: [NH3+]CC=C=CC(=O)Cl
Barrier: 100 ± 2 kJ/mol
Reaction energy: -89 ± 2 kJ/mol

Reactant: C#CCC(=O)Cl.C=[NH2+]
Product: NCC1=C[O+]=C(Cl)C1
Barrier: 104 ± 2 kJ/mol
Reaction energy: -48 ± 2 kJ/mol

Reactant: C#CCC(=O)Cl.C=[NH2+]
Product: C[NH2+]C=C=CC(=O)Cl
Barrier: 181 ± 2 kJ/mol
Reaction energy: -26 ± 2 kJ/mol

Reactant: C#CCC(=O)Cl.C=[NH2+]
Product: C=[NH+]/C=C/CC(=O)Cl
Barrier: 216 ± 2 kJ/mol
Reaction energy: -114 ± 2 kJ/mol

Reactant: O=C(O)CCC(=O)Cl.[Br-]
Product: O=C(O)CCC(=O)Br.[Cl-]
Barrier: 62 ± 3 kJ/mol
Reaction energy: 60 ± 3 kJ/mol

Reactant: O=C(O)CCC(=O)Cl.[Br-]
Product: CCC(=O)Cl.O=C=O.[Br-]
Barrier: 191 ± 3 kJ/mol
Reaction energy: -33 ± 3 kJ/mol

Reactant: O=C(O)CCC(=O)Cl.[Br-]
Product: O=C(O)CCBr.[C-]#[O+].[Cl-]
Barrier: 205 ± 3 kJ/mol
Reaction energy: 68 ± 3 kJ/mol

Reactant: O=C(Cl)CO.[BH4-]
Product: B.O=CCO.[Cl-]
Barrier: 36 ± 2 kJ/mol
Reaction energy: 21 ± 2 kJ/mol

Reactant: O=C(Cl)CO.[BH4-]
Product: BO[C-](Cl)CO.[H][H]
Barrier: 317 ± 9 kJ/mol
Reaction energy: 121 ± 2 kJ/mol

Reactant: O=C(Cl)CF.[Br-]
Product: O=C(Br)CF.[Cl-]
Barrier: 39 ± 2 kJ/mol
Reaction energy: 25 ± 2 kJ/mol

Reactant: O=C(Cl)CF.[Br-]
Product: O/C(Cl)=C/F.[Br-]
Barrier: 146 ± 2 kJ/mol
Reaction energy: 33 ± 2 kJ/mol

Reactant: O=C(Cl)CF.[Br-]
Product: FCBr.[C-]#[O+].[Cl-]
Barrier: 184 ± 2 kJ/mol
Reaction energy: 58 ± 2 kJ/mol